Computed reactions and their energies (gas phase, no zero-point energy; reactants and products apart; machine-learned potential, ±0.6 kcal/mol)

reaction, reaction energy (kcal/mol)
C[C@@H](CN)C(=O)[C@H](C)N>>C[C@H]1CN[C@]1(O)[C@H](C)N,+11.1
C[C@@H](CN)C(=O)[C@H](C)N>>C/C(CN)=C(/O)C(C)N,+7.5
C[C@@H](CN)C(=O)[C@H](C)N>>CC(N)=C=O.CCCN,+35.2
C[C@@H](CN)C(=O)[C@H](C)N>>CC1CNC1=O.CCN,+14.4
C[C@@H](CN)C(=O)[C@H](C)N>>C=N.CCC(=O)C(C)N,+22.9
C=NB1CCC1(C)Br>>Br.C=NB1CC=C1C,+32.2
C=NB1CCC1(C)Br>>C=C(Br)CCB=NC,-4.0
C=NB1CCC1(C)Br>>Br.C=NB1CCC1=C,+36.5
C=NB1CCC1(C)Br>>C=NBCCC(=C)Br,+3.8
C/N=C\OP.FC1=CC1Cl>>C=N[C@H](OP)[C@H]1[C@H](F)[C@@H]1Cl,-43.0